Loss of fluoromethane, calculated (gas phase, electronic energies; relative to separate molecules; products apart, ions in contact; closed-shell steps only; from a machine-learned potential)

barrier, reaction energy in kcal/mol
CO.FCOC(F)(F)F>>C=O.CF.OC(F)(F)F  77.4 ± 0.7  11.4 ± 0.6
C=[N+](C)[O-].FCS>>C=N[O-].C=[SH+].CF  94.4 ± 2.1  56.0 ± 2.1
CSCF>>C=S.CF  75.9 ± 0.3  27.5 ± 0.3
CS.FCOC(F)(F)F>>CF.OC(F)(F)F.[CH]S  87.9 ± 0.7  68.7 ± 0.6
CP(C)CF>>C=PC.CF  98.2 ± 0.4  29.9 ± 0.4
C=CN(C)C.FCOC(F)(F)F>>C=C[N+](=C)C.CF.[O-]C(F)(F)F  80.4 ± 0.9  24.0 ± 0.9
CS(=O)CF>>C=S=O.CF  79.7 ± 0.4  13.1 ± 0.3
COCF>>C=O.CF  82.3 ± 0.3  17.6 ± 0.3
CC(C)(C)CF>>C=C(C)C.CF  93.3 ± 2.0  26.6 ± 0.4
Br.CC(C)(C)CF>>Br.C=C(C)C.CF  71.0 ± 0.5  26.6 ± 0.5